[1,2] hydrogen shift, calculated (electronic energies, gas phase; closed-shell steps only; ±3 kJ/mol)

reaction energy, barrier in kJ/mol
CNC1=CCNCB1>>CNC1=CC[NH+]=C[BH2-]1  19  67
C=NC1=C[BH2-]C2=C1C(=O)C2=[NH2+]>>C=NC1=C2C(=O)C(N)=C2BC1  -51  23
ClC1=C=CC2[SiH2]C2=CS1>>ClC1=C=C[C@H]2[SiH2][C@@H]2[C]S1  218  279
C=NOC(F)CC(=O)C=O>>[CH]NOC(F)CC(=O)C=O  171  330
C/N=C/C(OC)(OC)OC>>C=[NH+][CH-]C(OC)(OC)OC  127  306
CCCCC1=C(CC)N=CC1>>CCCCC1=C(CC)N[C]C1  142  330